Lowest calculated barriers found (electronic energies, gas phase; reactants and products apart; closed-shell steps only)

product, barrier, reaction energy (kJ/mol)

Reactions of C#N.C/C=C\c1ccc(C(F)(F)F)cc1
C=CC(C=N)c1ccc(C(F)(F)F)cc1	162 ± 4	-20 ± 4

* * *

Reactions of C=C/C=C\NC(C)=O.[SiH4]
CC(=O)NC/C=C\C[SiH3]	154 ± 3	-106 ± 3
C/C=C\C([SiH3])NC(C)=O	163 ± 3	-97 ± 3
CC(=O)N/C=C\C(C)[SiH3]	180 ± 9	-112 ± 3
CC(=O)NC/C=C/C[SiH3]	237 ± 3	-103 ± 3

* * *

Reactions of CC/C=C(\C)[Si](C)(C)C
C.C=CC(=C)[Si](C)(C)C	329 ± 9	79 ± 3
C/C=C\CC.C=[Si](C)C	372 ± 3	223 ± 3
C.C/C=C\C(C)=[Si](C)C	418 ± 3	201 ± 3

* * *

Reactions of C=C/C=C/C(N)=O.CC(=O)O
CC(=O)OC(C)/C=C/C(N)=O	160 ± 3	-53 ± 3

* * *

Reactions of COC1=C=COCN=C1C
C=NC1(C)C(C=O)=C1OC	129 ± 3	45 ± 3
C#CC(OC)/C(C)=N\C=O	186 ± 3	-34 ± 3

* * *

Reactions of O=C(O)C/C=C/C=C/c1ccc(Cl)cc1
C/C=C/C=C/c1ccc(Cl)cc1.O=C=O	314 ± 4	-25 ± 4